Loss of hydrogen bromide, calculated (gas phase, no zero-point energy; closed-shell steps only; machine-learned potential)

(barrier; kcal/mol)
C=NOCCC(C)Br | Br.C=CCCON=C | 58.3 ± 0.6
C#C[C@@H](Br)[C@@H](C)Br | Br.C#C/C(Br)=C\C | 57.7 ± 0.5
CCCC1(Br)OP1 | Br.CC/C=C1/OP1 | 45.4 ± 0.5
CC(C)[C@@H](C=S)C[C@H](C)Br | Br.C/C=C/C(C=S)C(C)C | 52.8 ± 0.7
CCCC1(Br)OP1 | Br.CCCC1=PO1 | 41.2 ± 0.5
C=NOCCC(C)Br | Br.C=NOC/C=C/C | 56.7 ± 0.6
C/C(Br)=N/C(C)(CO)CO | Br.CC1=NC(C)(CO)CO1 | 18.4 ± 0.8
SC(S)Br | Br.S=CS | 28.8 ± 0.3
C#C[C@@H](Br)[C@@H](C)Br | Br.C#CC(Br)C=C | 56.2 ± 0.5
CC[C@@H]1CO[C@](Br)(CC)[C@@H]1Br | Br.C/C=C1/OC[C@@H](CC)[C@H]1Br | 28.6 ± 0.8
Cl[C@@H]1C[C@](Cl)(Br)S1 | Br.ClC1=CC(Cl)S1 | 43.7 ± 0.5
C=C(F)CCC(C)Br | Br.C=CCCC(=C)F | 51.8 ± 0.6